[1,4] hydrogen shift, calculated (gas phase, electronic energies; closed-shell steps only; machine-learned potential)

(barrier, reaction energy; eV)
C=[N+]([O-])CPC(=O)Cl → C[N+](=O)C/P=C(\[O-])Cl: 1.62 ± 0.02, 0.61 ± 0.03
CCC(C)C#CNP → CCC(C)/C=[C-]/[NH+]=P: 1.98 ± 0.02, 0.79 ± 0.02
CC/C(C#CO)=N/C → C=N/C(=C/[C]O)CC: 2.11 ± 0.03, 0.90 ± 0.02
C#C/N=C\C/N=C/NP → C#C[N-]CCN=C=[NH+]P: 2.60 ± 0.09, 2.52 ± 0.09
C=C(OC)C([SiH3])OC → [CH2-]/[O+]=C(\C)C([SiH3])OC: 2.67 ± 0.02, 1.99 ± 0.03
CNP/C=C(\C)CCl → CN=[PH]=CC(C)CCl: 3.37 ± 0.02, 1.13 ± 0.02